Calculated reactions, lowest barriers found (gas phase, electronic energies; reactants and products apart; machine-learned potential)

reaction, barrier, reaction energy (kcal/mol)
C[C@@H]1CC[C@@H](Cl)B2C[C@H]21>>C[C@H]1C=CB[C@H](Cl)CC1,34.8 ± 0.6,-17.6 ± 0.6
C[C@@H]1CC[C@@H](Cl)B2C[C@H]21>>C[C@@H]1CC[C@H]2B(Cl)C[C@@H]12,36.6 ± 0.6,-45.0 ± 0.6
C[C@@H]1CC[C@@H](Cl)B2C[C@H]21>>C=CB1[C@H](C)CC[C@H]1Cl,39.2 ± 0.7,-21.9 ± 0.6
C[C@@H]1CC[C@@H](Cl)B2C[C@H]21>>C=C1B[C@H](Cl)CC[C@H]1C,50.1 ± 0.6,-20.1 ± 0.6
C[C@@H]1CC[C@@H](Cl)B2C[C@H]21>>C[C@@H]1CC=CB2C[C@H]21.Cl,58.5 ± 0.6,17.2 ± 0.6
C=C(C)O[C@@H]1OCC[C@H](Cl)O1>>C=C(C)OC1OC=CCO1.Cl,51.6 ± 0.8,17.6 ± 0.8
C=C(C)O[C@@H]1OCC[C@H](Cl)O1>>C=C[C@H](Cl)O[C@@H](O)OC(=C)C,84.3 ± 0.8,11.0 ± 0.8
C=C(C)O[C@@H]1OCC[C@H](Cl)O1>>C=C(C)OC(O)OC/C=C/Cl,85.3 ± 0.8,15.9 ± 0.8
C=C(C)O[C@@H]1OCC[C@H](Cl)O1>>C#CC.O[C@@H]1OCC[C@H](Cl)O1,86.5 ± 0.8,31.6 ± 0.8
C=C(C)O[C@@H]1OCC[C@H](Cl)O1>>C=C=C.O[C@@H]1OCC[C@H](Cl)O1,86.9 ± 0.8,33.0 ± 0.8
C=C(C)O[C@@H]1OCC[C@H](Cl)O1>>CC1(C)O[C@@H]2O[C@H]1C[C@H](Cl)O2,95.7 ± 0.8,-13.4 ± 0.8
C#CN(N)CF.O=C1C=NC1>>NN(/C=C/C1N=CC1=O)CF,29.2 ± 0.8,-45.9 ± 0.8
C#CN(N)CF.O=C1C=NC1>>C=C(C1N=CC1=O)N(N)CF,33.2 ± 0.8,-46.2 ± 0.8
C#CN(N)CF.O=C1C=NC1>>NN(CF)C1=CN2C=C(C2)O1,66.5 ± 2.2,41.4 ± 0.8
C#CN(N)CF.O=C1C=NC1>>C=C(C1=NCC1=O)N(N)CF,77.1 ± 2.1,-52.7 ± 0.8
C/C=C(/Cl)C1CS1>>C=C/C(Cl)=C\CS,39.8 ± 0.5,0.3 ± 0.5
C/C=C(/Cl)C1CS1>>C=C/C(Cl)=C/CS,48.3 ± 0.5,-1.6 ± 0.5
C/C=C(/Cl)C1CS1>>CC1SCC=C1Cl,52.5 ± 0.5,-18.3 ± 0.5
C/C=C(/Cl)C1CS1>>C=[S+][CH-]/C(Cl)=C\C,56.5 ± 0.5,30.7 ± 0.5
C/C=C(/Cl)C1CS1>>C/C=C1\SC1CCl,67.9 ± 0.6,2.9 ± 0.5
C/C=C(/Cl)C1CS1>>CC#CC1CS1.Cl,69.2 ± 0.5,27.2 ± 0.5